O=C1C=C(OC(F)(F)F)C(=O)O1 with 5 partners: lowest computed barriers found (electronic energies, gas phase; relative to separate molecules; machine-learned potential, ±1 kcal/mol)

| partner | products | barrier (kcal/mol) | reaction energy (kcal/mol) |
|---|---|---|---|
| dimethylborane | CB(C)OC1OC(=O)C=C1OC(F)(F)F | 7.7 | -47.8 |
| methanethiol | CSC(=O)/C(=C\C(=O)O)OC(F)(F)F | 39.7 | -8.3 |
| methanol | COC1(O)OC(=O)C=C1OC(F)(F)F | 33.7 | -9.0 |
| ammonia | NC(=O)/C=C(/OC(F)(F)F)C(=O)O | 25.9 | -11.2 |
| 1,3-butadiene | O=C1OC(=O)[C@]2(OC(F)(F)F)CC=CC[C@H]12 | 18.9 | -40.7 |